Calculated relative energies of isomers, kJ/mol (gas phase, electronic energies; best shapes found; ±3 kJ/mol)

ClC1C=C(CBr)CCC1  0
C=CC(Cl)CC(=C)CBr  105
C=CCC(/C=C/Cl)CBr  115

CCCC(=O)OC(F)(F)F  0
FC1CCCOC(F)(F)O1  46
O=CCCCOC(F)(F)F  72
O/C=C\CCOC(F)(F)F  98
O/C=C/CCOC(F)(F)F  105
FC(F)(F)OCCC1CO1  162